Computed reactions and barriers (electronic energies, gas phase; reactants and products apart; ±0.5 kcal/mol)

reactant: C[Si](C)(C)[SiH2:1][Cl:2].[FH:3]
product: C[Si](C)(C)[SiH2:1][F:3].[ClH:2]
bonds: broken Si1-Cl2, F3-H4; formed Si1-F3, Cl2-H4
barrier: 26 kcal/mol
reaction energy: -6 kcal/mol

reactant: C[Si](C)(C)[SiH2:1]Cl.[FH:2]
product: C[Si](C)(C)[SiH:1](Cl)[F:2].[H:3][H:4]
bonds: broken Si1-H3, F2-H4; formed Si1-F2, H3-H4
barrier: 29 kcal/mol
reaction energy: -29 kcal/mol

reactant: C[Si:3](C)([SiH2:1][Cl:2])[CH3:4].[FH:5]
product: C[Si:3](C)([SiH2:1][F:5])[Cl:2].[CH4:4]
bonds: broken Si1-Cl2, Si3-C4, F5-H6; formed Si1-F5, Cl2-Si3, C4-H6
barrier: 33 kcal/mol
reaction energy: -34 kcal/mol

reactant: C[Si:2](C)(C)[SiH2:1]Cl.[FH:3]
product: C[SiH:2](C)C.Cl[SiH2:1][F:3]
bonds: broken Si1-Si2, F3-H4; formed Si1-F3, Si2-H4
barrier: 33 kcal/mol
reaction energy: -34 kcal/mol

reactant: C[Si:1](C)([SiH2]Cl)[CH3:2].[FH:3]
product: C[Si:1](C)([SiH2]Cl)[F:3].[CH4:2]
bonds: broken Si1-C2, F3-H4; formed Si1-F3, C2-H4
barrier: 37 kcal/mol
reaction energy: -34 kcal/mol